Calculated barriers (electronic energies, gas phase; relative to separate molecules; closed-shell steps only; from a machine-learned potential)

reactant: CCC1(C)BN1.OCC1(P)CS1
product: CC/C(C)=[NH+]\[BH-]1SCC1(P)CO
barrier: 25.1 ± 0.8 kcal/mol


reactant: C=C(O)N1CCN=CC1(C)C
product: C=C=O.CC1(C)C=NCCN1
barrier: 38.5 ± 0.8 kcal/mol

reactant: C=C(O)N1CCN=CC1(C)C
product: C=C(C)/C=N\CCNC(=C)O
barrier: 76.5 ± 0.8 kcal/mol

reactant: C=C(O)N1CCN=CC1(C)C
product: C=NCCN(C(=C)C)C(=C)O
barrier: 87.8 ± 2.2 kcal/mol


reactant: C=NC/C=N/O.CN/C=C/S
product: C=NC[C@H](NO)[C@H](C=S)NC
barrier: 20.6 ± 0.8 kcal/mol


reactant: CC1=C(F)[C@H]2[C@H](C)[C@@]12O
product: CC1=C(O)C(C)C=C1F
barrier: 23.6 ± 2.2 kcal/mol

reactant: CC1=C(F)[C@H]2[C@H](C)[C@@]12O
product: CCC1C(=O)C(C)=C1F
barrier: 45.3 ± 0.7 kcal/mol

reactant: CC1=C(F)[C@H]2[C@H](C)[C@@]12O
product: C=C1C(F)=C[C@H](C)[C@@H]1O
barrier: 58.2 ± 0.6 kcal/mol


reactant: CC(N)=C=CF
product: C#CC(C)=N.F
barrier: 31.8 ± 0.4 kcal/mol

reactant: CC(N)=C=CF
product: CC(=N)/C=C\F
barrier: 44.5 ± 0.4 kcal/mol

reactant: CC(N)=C=CF
product: CC(=N)/C=C/F
barrier: 45.0 ± 0.4 kcal/mol

reactant: CC(N)=C=CF
product: C#CC(C)(N)F
barrier: 47.7 ± 0.4 kcal/mol

reactant: CC(N)=C=CF
product: C#CC(=C)N.F
barrier: 49.1 ± 0.4 kcal/mol

reactant: CC(N)=C=CF
product: CC1=[C-]C(F)[NH2+]1
barrier: 58.4 ± 0.4 kcal/mol

reactant: CC(N)=C=CF
product: C=C(N)/C=C/F
barrier: 60.0 ± 0.4 kcal/mol

reactant: CC(N)=C=CF
product: CC(=N)C#CF.[H][H]
barrier: 81.7 ± 0.4 kcal/mol


reactant: CC(C)(C)[S+]=C=NCCC#N
product: CC(C)C[S+]=C=NCCC#N
barrier: 40.9 ± 0.8 kcal/mol

reactant: CC(C)(C)[S+]=C=NCCC#N
product: C=CC#N.CC(C)(C)[S+]=C=N
barrier: 61.8 ± 0.8 kcal/mol

reactant: CC(C)(C)[S+]=C=NCCC#N
product: CC(C)(C)S[C]/N=C\CC#[NH+]
barrier: 95.5 ± 2.1 kcal/mol


reactant: CC1=NC[C@H]2C[C@@H]12
product: C=C/C=C(/C)N=C
barrier: 55.1 ± 2.1 kcal/mol

reactant: CC1=NC[C@H]2C[C@@H]12
product: CC1=CCCC=N1
barrier: 58.7 ± 0.5 kcal/mol

reactant: CC1=NC[C@H]2C[C@@H]12
product: C=C1CN=C(C)C1
barrier: 63.1 ± 2.1 kcal/mol

reactant: CC1=NC[C@H]2C[C@@H]12
product: CC1=CCC=CN1
barrier: 63.9 ± 0.5 kcal/mol

reactant: CC1=NC[C@H]2C[C@@H]12
product: C=C1NC[C@H]2C[C@@H]12
barrier: 69.1 ± 0.5 kcal/mol

reactant: CC1=NC[C@H]2C[C@@H]12
product: CC1=CC(C)C=N1
barrier: 69.2 ± 2.1 kcal/mol


reactant: CBC(NC)C(C)(C)F
product: CBF.CNC=C(C)C
barrier: 6.9 ± 0.6 kcal/mol

reactant: CBC(NC)C(C)(C)F
product: C=C(C)C(BC)NC.F
barrier: 59.1 ± 0.6 kcal/mol

reactant: CBC(NC)C(C)(C)F
product: CBCC(C)(F)CNC
barrier: 76.2 ± 0.6 kcal/mol